[1,3] shift of a group: 6 computed examples (gas phase, no zero-point energy; closed-shell steps only)

barrier, reaction energy in kcal/mol
O=NOC1=C(Cl)COC1F | O=N[C@@]1(Cl)CO[C@@H](F)C1=O | 14 ± 1 | -8 ± 1
O=C=CC1CS1 | O=C1C=CCS1 | 23 ± 1 | -33 ± 1
CC1=COCC1Cl | CC1=CCOC1Cl | 33 ± 1 | -1 ± 1
NN([SiH3])C#CO | NN=C=C(O)[SiH3] | 43 ± 1 | -10 ± 1
CC(Cl)N=S | CS/N=C/Cl | 59 ± 2 | -15 ± 2
SC1=CPCS1 | S=C(S)C1CP1 | 67 ± 2 | +11 ± 1